Computed reactions, easiest found (gas phase, electronic energies; relative to separate molecules; machine-learned potential, ±4 kJ/mol)

product, barrier, reaction energy (kJ/mol)

From NC(F)C1=CN1.S=C(Br)C1CS1
N[C@H](F)[C@@]1([C@](S)(Br)[C@@H]2CS2)C=N1	24	-221  (addition)
N[C@H](F)[C@@H]1N[C@H]1S/C(Br)=C1\CS1	59	-220  (addition)